Isomers by computed energy, kcal/mol (gas phase, electronic energies; best shapes found; from a machine-learned potential, ±0.6 kcal/mol)

isomer,energy
C#CCc1cccc([N+]#N)c1,0.0
C#C/C=C1/C=CC=C([N+]#N)C1,20.6
C#C[C@H]1[C@H]2C=CC=C([N+]#N)[C@@H]12,31.1

---

isomer,energy
CCC(C=N)NN,0.0
CC[C@H]1NN[C@@H]1N,7.0
CCC1CNNN1,8.8

---

isomer,energy
CC1=CCCCC1(F)F,0.0
C[C@]12CC[C@H]1CC2(F)F,30.0
CC/C=C\C(C)=C(F)F,30.8

---

isomer,energy
CC[C@](C)(Br)[Si@H](O)F,0.0
CCC(C)(Br)O[SiH2]F,15.8
CC[C@H](C)[Si@@H](Br)OF,108.1
CCC(C)(Br)[SiH2]OF,141.2

---

isomer,energy
CC[C@H]1CCO[C@]1(C)F,0.0
C/C=C/C(C)(F)OCC,18.1
CCO/C(C)=C/C(C)F,26.1

---

isomer,energy
CC1CC(=O)C(=N)N1,0.0
CC(N)CC(=O)C#N,7.7
C[C@H]1C[C@](O)(C#N)N1,18.5
CC([NH3+])/C=C(/[O-])C#N,38.5